Isomers by computed energy, kJ/mol (gas phase, electronic energies; best shapes found; machine-learned potential, ±3 kJ/mol)

| isomer | energy |
|---|---|
| C=C/C=C\CCl | 0 |
| C=CC/C=C\Cl | 13 |
| C=C(Cl)C1CC1 | 29 |
| Cl/C=C\C1CC1 | 31 |
| CCC=C=CCl | 61 |

---

| isomer | energy |
|---|---|
| CCCC1C/C(=N/O)CN1 | 0 |
| CCCC(=N)C/C(C)=N\O | 1 |
| CCCC1=NCC(NO)C1 | 14 |
| C=C(CC(=N)CCC)NO | 57 |
| C=C(/C=C(/N)CCC)NO | 76 |

---

| isomer | energy |
|---|---|
| N/C=C/C1CCC(=O)O1 | 0 |
| N/C=C/C=C/CC(=O)O | 20 |
| N=C/C=C\CCC(=O)O | 27 |
| N=CC/C=C/CC(=O)O | 35 |
| NC/C=C\C=C\C(=O)O | 38 |
| NC/C=C\C=C/C(=O)O | 47 |
| N[C@@H]1C=C[C@H]1CC(=O)O | 78 |
| N[C@@H]1C=C[C@@H]2C[C@]2(O)O1 | 136 |
| [NH2+]=CC/C=C/CC(=O)[O-] | 175 |

---

| isomer | energy |
|---|---|
| COCC1(N)CCCO1 | 0 |
| COCC(=O)CCCN | 14 |
| COCC(=N)CCCO | 33 |
| C=CCC(N)(O)COC | 33 |
| COC/C(N)=C\CCO | 54 |
| CO[CH-]C1([NH3+])CCCO1 | 291 |